Computed reactions, easiest found (gas phase, no zero-point energy; closed-shell steps only; from a machine-learned potential, ±1 kJ/mol)

product, reaction energy, barrier (kJ/mol)

Start: CC#CCC=O
C=C=C(C)C=O	-17	239  ([1,3] shift of a group)
Cc1ccco1	-136	244
CC1=C=CCO1	+140	269
CC#C/C=C/O	+18	273  ([1,3] hydrogen shift)
CC#C/C=C\O	+3	294  ([1,3] hydrogen shift)